Substituent effects on [R]C=C with ethanol (addition), computed (gas phase, electronic energies; relative to separate molecules; closed-shell steps only; lowest routes found)

R = propargyl: C#CCC=C.CCO → C#CCCCOCC

R,barrier / kcal/mol,reaction energy / kcal/mol
cyano,44.9 ± 0.5,-17.0 ± 0.5
ethynyl,51.7 ± 0.3,-15.7 ± 0.3
methylthio,54.4 ± 0.5,-14.5 ± 0.5
chloro,54.8 ± 0.4,-17.1 ± 0.4
propargyl,55.5 ± 0.3,-16.6 ± 0.3
cyclobutyl,56.0 ± 0.4,-14.8 ± 0.4
2-hydroxyethyl,57.3 ± 0.3,-14.4 ± 0.3
fluoro,60.4 ± 0.4,-15.7 ± 0.4
dimethylamino,65.0 ± 0.6,-10.2 ± 0.6